[1,3] hydrogen shift, calculated reaction energy and barrier (electronic energies, gas phase; closed-shell steps only; ±0.5 kcal/mol)

(reaction energy, barrier; kcal/mol)
CC(Cl)=C=CO → C/C(Cl)=C\C=O: -24, 46
CC1(O)CC=C(O)O1 → CC1(O)CCC(=O)O1: -25, 55
C[C@]1(O)C(O)=CCC[C@@H]1O → C[C@]1(O)C(=O)CCC[C@@H]1O: -12, 63
C[C@H](C=O)S[C@H](O)CO → C/C(=C\O)SC(O)CO: 6, 74
CC(C)C(=O)C(N)(F)CN → CC(C)C(=O)C([NH3+])(F)[CH-]N: 81, 82
CC1CCC(S)=CS1 → CC1CC=C([SH2+])[CH-]S1: 81, 87